Calculated reactions, lowest barriers found (gas phase, no zero-point energy; products apart; closed-shell steps only; ±0.6 kcal/mol)

reaction, reaction energy, barrier (kcal/mol)
CC/C=C(\N)C1CC1 -> C.C=CC(=N)C1CC1 | 15.9 | 69.1
CCSCC(C)CC -> C=C.CCC(C)CS | 25.8 | 75.8
CCSCC(C)CC -> CCCC(C)SCC | 0.2 | 96.5